Retro-[4+2] cycloaddition, calculated (gas phase, electronic energies; products apart; closed-shell steps only; from a machine-learned potential)

barrier, reaction energy in kJ/mol
SCC1=NCC=CC1 | C=CC=C.N#CCS | 225 ± 2 | 109 ± 2
NOC1=C=C(O)NCO1 | C=O.N=C(O)C#CON | 154 ± 3 | 115 ± 3
CC1=N[C@@H](N)CCN1[C@@H](O)Cl | C=C.CC(/N=C/N)=N\C(O)Cl | 233 ± 3 | 125 ± 3
CC1=C=C(O)COC1 | C=C(O)C#CC.C=O | 143 ± 2 | 19 ± 1
C1=C2CCOC1OC2 | C=C1C=COC1.C=O | 62 ± 1 | -76 ± 1
CO[C@@H]1C=COC[C@H]1C | C=CC.CO/C=C/C=O | 228 ± 2 | 90 ± 2
O=C=C1OC=CCC1=O | C=CC=O.O=C=C=C=O | 225 ± 2 | 31 ± 2
CC1=C=C(O)COC1 | C=C(C)C#CO.C=O | 173 ± 2 | 68 ± 1
CC/N=C1/CCC(C)=NO1 | C=C(C)N=O.C=C=NCC | 330 ± 3 | 264 ± 3
CO[C@@H]1C=COC[C@H]1C | C=CC.CO/C=C\C=O | 246 ± 2 | 107 ± 2